Calculated reaction energies (gas phase, no zero-point energy; products apart; ±0.5 kcal/mol)

Reactant: O=C(O)CC(=O)C(F)(F)F
Product: C=C(O)C(F)(F)F.O=C=O
Reaction energy: -1 kcal/mol

Reactant: O=C(O)CC(=O)C(F)(F)F
Product: C=C(O)OC(=O)C(F)(F)F
Reaction energy: 22 kcal/mol

Reactant: O=C(O)CC(=O)C(F)(F)F
Product: O=C(C=C(O)O)C(F)(F)F
Reaction energy: 3 kcal/mol

Reactant: O=C(O)CC(=O)C(F)(F)F
Product: O=C(O)/C=C(/O)C(F)(F)F
Reaction energy: 7 kcal/mol

Reactant: O=C(O)CC(=O)C(F)(F)F
Product: O=C(O)/C=C(\O)C(F)(F)F
Reaction energy: -5 kcal/mol


Reactant: CC(C)C(=O)CC(=O)O
Product: C=C(O)C(C)C.O=C=O
Reaction energy: 5 kcal/mol

Reactant: CC(C)C(=O)CC(=O)O
Product: CC(C)/C(O)=C\C(=O)O
Reaction energy: 6 kcal/mol

Reactant: CC(C)C(=O)CC(=O)O
Product: CC(C)/C(O)=C/C(=O)O
Reaction energy: -3 kcal/mol

Reactant: CC(C)C(=O)CC(=O)O
Product: CC(C)C(=O)C=C(O)O
Reaction energy: 6 kcal/mol

Reactant: CC(C)C(=O)CC(=O)O
Product: C=C(O)O.CC(C)=C=O
Reaction energy: 54 kcal/mol

Reactant: CC(C)C(=O)CC(=O)O
Product: CC(C)=C(O)CC(=O)O
Reaction energy: 8 kcal/mol

Reactant: CC(C)C(=O)CC(=O)O
Product: CC(=O)C(C)C.O=C=O
Reaction energy: -6 kcal/mol

Reactant: CC(C)C(=O)CC(=O)O
Product: C=C=O.CCC.O=C=O
Reaction energy: 22 kcal/mol

Reactant: CC(C)C(=O)CC(=O)O
Product: CC1CC(O)(O)CC1=O
Reaction energy: 6 kcal/mol


Reactant: O=C(O)CC(=O)[SiH3]
Product: C=C(O)[SiH3].O=C=O
Reaction energy: -1 kcal/mol

Reactant: O=C(O)CC(=O)[SiH3]
Product: C=C(O)O[SiH3].[C-]#[O+]
Reaction energy: -1 kcal/mol

Reactant: O=C(O)CC(=O)[SiH3]
Product: O=C1CC(=O)[SiH2]O1.[H][H]
Reaction energy: -3 kcal/mol

Reactant: O=C(O)CC(=O)[SiH3]
Product: O=C1CC(O)O[SiH2]1
Reaction energy: -17 kcal/mol

Reactant: O=C(O)CC(=O)[SiH3]
Product: O=C(O)/C=C(/O)[SiH3]
Reaction energy: -2 kcal/mol

Reactant: O=C(O)CC(=O)[SiH3]
Product: O=C(O)CC(O)=[SiH2]
Reaction energy: 24 kcal/mol


Reactant: C#CCC(=O)CC(=O)O
Product: C#CCC(=C)O.O=C=O
Reaction energy: 4 kcal/mol

Reactant: C#CCC(=O)CC(=O)O
Product: C=C1CC(=O)CC(=O)O1
Reaction energy: -21 kcal/mol

Reactant: C#CCC(=O)CC(=O)O
Product: C=C=C.O=C=CC(=O)O
Reaction energy: 22 kcal/mol

Reactant: C#CCC(=O)CC(=O)O
Product: C#CCC(=O)C=C=O.O
Reaction energy: 30 kcal/mol


Reactant: O=CC(=O)CC(=O)O
Product: C=C(O)C=O.O=C=O
Reaction energy: -6 kcal/mol

Reactant: O=CC(=O)CC(=O)O
Product: O=C1CC(=O)C(O)O1
Reaction energy: -3 kcal/mol

Reactant: O=CC(=O)CC(=O)O
Product: O=C1C=C(O)OC1O
Reaction energy: 7 kcal/mol

Reactant: O=CC(=O)CC(=O)O
Product: O=CC(=O)C=C(O)O
Reaction energy: 6 kcal/mol

Reactant: O=CC(=O)CC(=O)O
Product: O=C(O)C[C]O.[C-]#[O+]
Reaction energy: 50 kcal/mol

Reactant: O=CC(=O)CC(=O)O
Product: O=C/C(O)=C\C(=O)O
Reaction energy: -1 kcal/mol

Reactant: O=CC(=O)CC(=O)O
Product: O=C1CC(O)OC1=O
Reaction energy: 0 kcal/mol


Reactant: CC#CC(=O)CC(=O)O
Product: C=C(O)C#CC.O=C=O
Reaction energy: 2 kcal/mol

Reactant: CC#CC(=O)CC(=O)O
Product: CC#C/C(O)=C\C(=O)O
Reaction energy: 5 kcal/mol

Reactant: CC#CC(=O)CC(=O)O
Product: C=C=C=C(O)CC(=O)O
Reaction energy: 18 kcal/mol

Reactant: CC#CC(=O)CC(=O)O
Product: CC#CC(=O)C=C(O)O
Reaction energy: 5 kcal/mol

Reactant: CC#CC(=O)CC(=O)O
Product: C/C=C1/OC(=O)CC1=O
Reaction energy: -21 kcal/mol

Reactant: CC#CC(=O)CC(=O)O
Product: C#CC.C=C=O.O=C=O
Reaction energy: 21 kcal/mol

Reactant: CC#CC(=O)CC(=O)O
Product: CC#CC(=O)C=C=O.O
Reaction energy: 29 kcal/mol